Loss of hydrogen: 6 computed examples (gas phase, electronic energies; closed-shell steps only; machine-learned potential, ±2 kJ/mol)

(barrier; kJ/mol)
C/C(=[NH+]\[BH2-]O)OC(F)(F)F>>C/C(=N\BO)OC(F)(F)F.[H][H]  166
BOC(S)CCC>>CCCC1OBS1.[H][H]  167
BNC(C)SC>>CC1NBCS1.[H][H]  231
C/C(P)=C/C(C)F>>CC(=P)/C=C(\C)F.[H][H]  231
C[Si@H](N)[C@](C)(O)S>>C[C@]1(S)O[Si@@]1(C)N.[H][H]  239
C=C(/C=N/S)CBr>>C=C(C#[N+][S-])CBr.[H][H]  244